Loss of isocyanic acid: 12 computed examples (gas phase, no zero-point energy; products apart; closed-shell steps only)

barrier, reaction energy in kcal/mol
- NC(=O)COCCCl → COCCCl.N=C=O: 93 ± 1, 19 ± 1
- CC1(OC#N)C(Br)=CCN1S → CC1=[N+]([S-])CC=C1Br.N=C=O: 3 ± 1, -13 ± 1
- C[C@H]1C[C@@]1(S)N=C=O → CC1CC1=S.N=C=O: 56 ± 1, 24 ± 1
- O=C=NS/N=C\S → N=C=O.S=CN=S: 26 ± 1, 27 ± 2
- CN(C)COCC(N)=O → COCN(C)C.N=C=O: 106 ± 1, 19 ± 1
- NC(=O)COCc1ccc(N)cc1 → COCc1ccc(N)cc1.N=C=O: 105 ± 1, 19 ± 1
- CCC(C)(O)N=C=O → CCC(C)=O.N=C=O: 45 ± 1, 8 ± 1
- NC(=O)COCS → COCS.N=C=O: 106 ± 1, 18 ± 1
- N=C(Cl)OC1C=N1 → ClC1C=N1.N=C=O: 39 ± 1, -6 ± 1
- CC1CN1OC#N → CC1=NC1.N=C=O: 19 ± 1, -38 ± 1
- COCCOCC(N)=O → COCCOC.N=C=O: 104 ± 1, 20 ± 1
- CCOCC(N)=O → CCOC.N=C=O: 104 ± 1, 19 ± 1